[R]C1CN=NN1 (retro-[3+2] cycloaddition): calculated barriers for 7 substituents R (gas phase, electronic energies; products apart; closed-shell steps only; lowest routes found; from a machine-learned potential, ±0.6 kcal/mol)

R = isopropyl: CC(C)C1CN=NN1 → C=CC(C)C.[N-]=[N+]=N

| R | barrier (kcal/mol) | reaction energy (kcal/mol) |
|---|---|---|
| 2-furyl | 42.4 | 20.9 |
| amino | 43.9 | 24.2 |
| cyclobutyl | 46.0 | 25.9 |
| isopropyl | 46.5 | 25.7 |
| tert-butyl | 46.6 | 25.8 |
| carboxymethyl | 46.7 | 27.0 |
| methoxymethyl | 47.5 | 27.6 |